Lowest calculated barriers found (gas phase, electronic energies; products apart; closed-shell steps only; from a machine-learned potential)

reaction, barrier, reaction energy (kJ/mol)
COCOC1(C=N)CN1>>COC=O.N/C=C1\CN1  251 ± 3  30 ± 3
COCOC1(C=N)CN1>>COCOC(C=N)C=N  270 ± 9  -35 ± 3
COCOC1(C=N)CN1>>C/N=C(\C=N)OCOC  282 ± 3  -60 ± 3
COCOC1(C=N)CN1>>COCO.N=CC1=NC1  301 ± 3  105 ± 3
COCOC1(C=N)CN1>>NCC(=O)C1COCN1  304 ± 3  -154 ± 3
COCOC1(C=N)CN1>>C=O.COC1(C=N)CN1  351 ± 3  62 ± 3